Calculated barriers for different R in [R]CSSCCO (gas phase, electronic energies; products apart; closed-shell steps only; lowest routes found; ±3 kJ/mol)

R = 2-thienyl: OCCSSCc1cccs1 → OCCS.S=Cc1cccs1

| R | barrier (kJ/mol) | reaction energy (kJ/mol) |
|---|---|---|
| cyano | 266 | +137 |
| dihydroxyboryl | 272 | +113 |
| 2-thienyl | 287 | +91 |
| 4-methylphenyl | 295 | +99 |
| phenyl | 296 | +101 |
| fluoro | 316 | +99 |